[R]C1=CC1 with hydrogen sulfide (addition): calculated barriers against R (gas phase, no zero-point energy; relative to separate molecules; lowest routes found)

R = carbamoyl: NC(=O)C1=CC1.S → NC(=O)C1(S)CC1

R,barrier / kcal/mol,reaction energy / kcal/mol
4-aminophenyl,29 ± 2,-41 ± 1
methylthio,31 ± 1,-44 ± 1
methoxy,31 ± 1,-46 ± 1
4-fluorophenyl,32 ± 2,-42 ± 1
isopropyl,36 ± 1,-46 ± 1
hydroxymethyl,36 ± 1,-48 ± 1
aminomethyl,37 ± 1,-47 ± 1
carbamoyl,37 ± 2,-51 ± 1
cyclobutyl,37 ± 2,-46 ± 1
bromo,38 ± 2,-47 ± 1